Easiest reactions found, calculated (gas phase, no zero-point energy; products apart; closed-shell steps only)

**O=C1CC1C1CCC1**
- C=C(O)C=C1CCC1: Ea = 182 ± 1 kJ/mol, reaction energy -69 ± 1 kJ/mol
- CC(=O)C=C1CCC1: Ea = 207 ± 8 kJ/mol, reaction energy -117 ± 1 kJ/mol
- OC1=CC1C1CCC1: Ea = 339 ± 8 kJ/mol, reaction energy 92 ± 1 kJ/mol  ([1,3] hydrogen shift)

---

**C=CCC1CC1=O**
- C=CCC=C.[C-]#[O+]: Ea = 167 ± 1 kJ/mol, reaction energy -74 ± 1 kJ/mol  (retro-[2+1] cycloaddition)
- C=C/C=C/C(C)=O: Ea = 203 ± 8 kJ/mol, reaction energy -134 ± 1 kJ/mol
- C=CCOC1=CC1: Ea = 258 ± 1 kJ/mol, reaction energy 134 ± 1 kJ/mol  ([3,3] sigmatropic shift)
- C1=C2OCCCC12: Ea = 286 ± 1 kJ/mol, reaction energy 90 ± 1 kJ/mol

---

**O=C1CC1c1ccc(C(F)(F)F)cc1**
- O=C=C/C=C1/C=CC(C(F)(F)F)=CC1: Ea = 236 ± 4 kJ/mol, reaction energy 17 ± 4 kJ/mol
- C=C(C=O)c1ccc(C(F)(F)F)cc1: Ea = 295 ± 4 kJ/mol, reaction energy -95 ± 4 kJ/mol

---

**CC(=O)CC1CC1=O**
- C=CCC(C)=O.[C-]#[O+]: Ea = 185 ± 8 kJ/mol, reaction energy -73 ± 1 kJ/mol  (retro-[2+1] cycloaddition)
- CC1(O)CC2=C(C2)O1: Ea = 282 ± 1 kJ/mol, reaction energy 186 ± 1 kJ/mol
- C=C(O)CC1CC1=O: Ea = 290 ± 2 kJ/mol, reaction energy 46 ± 1 kJ/mol  ([1,3] hydrogen shift)
- C/C(O)=C/C1CC1=O: Ea = 299 ± 1 kJ/mol, reaction energy 25 ± 1 kJ/mol  ([1,3] hydrogen shift)
- C=C(C=O)CC(C)=O: Ea = 320 ± 1 kJ/mol, reaction energy -98 ± 1 kJ/mol